Computed activation energies (gas phase, electronic energies; relative to the pair in contact; ±0.019 eV)

C#CF.CC#[O+]
* C=C=[O+]C(=C)F, barrier 1.20 eV  (addition)
* C=C(F)CC#[O+], barrier 1.59 eV  (addition)
* CC(=[OH+])C#CF, barrier 1.69 eV  (addition)
* C=C=[O+]/C=C/F, barrier 1.78 eV  (addition)